Easiest reactions found, calculated (gas phase, electronic energies; reactants and products apart; closed-shell steps only; machine-learned potential)

C(=N\CC1CC1)/c1ccncc1

| product | barrier (kJ/mol) | reaction energy (kJ/mol) | kind |
|---|---|---|---|
| C=C(C)C/N=C/c1ccncc1 | 306 ± 9 | -34 ± 4 |  |


N#CCC/N=C/O

| product | barrier (kJ/mol) | reaction energy (kJ/mol) | kind |
|---|---|---|---|
| N#CCCNC=O | 151 ± 2 | -50 ± 2 | [1,3] hydrogen shift |
| C=C=NC(O)N=C | 226 ± 2 | +170 ± 2 | [3,3] sigmatropic shift |
| C=CC#N.N=CO | 264 ± 2 | +84 ± 2 |  |
| N#CCCN=C=O.[H][H] | 356 ± 2 | +69 ± 2 | loss of hydrogen |
| N=C=CC/N=C/O | 396 ± 2 | +118 ± 2 |  |


C/N=C/C(C)=O.C=CO

| product | barrier (kJ/mol) | reaction energy (kJ/mol) | kind |
|---|---|---|---|
| CNC(CC=O)C(C)=O | 60 ± 3 | -104 ± 3 | addition |
| C=N[C@@H](C(C)=O)[C@H](C)O | 135 ± 3 | -91 ± 3 | addition |
| C/N=C/C(C)OCC=O | 205 ± 3 | -24 ± 3 | addition |